Calculated relative energies of isomers, kcal/mol (gas phase, electronic energies; best shapes found; from a machine-learned potential, ±0.7 kcal/mol)

C=C(CC(C=O)C=O)C(=O)O  0.0
C=C(CO/C=C/C=O)C(=O)O  11.6
C=C(C(=O)O)[C@@H]1OC[C@@H]1C=O  18.4
CC1(CO/C=C/C=O)OC1=O  36.3

C/C=C(/O)CN(P)C(C)=O  0.0
C[C@@H]1O[C@H](C)C(=O)CN1P  8.5
C=COC(C)C(=O)CNP  24.6
C=C(O)[C@@H](C)O[C@@H](C)N=P  30.4

CN[C@@]1(OC)C[C@@H](O)NS1  0.0
CNC1(OC)CCN(O)S1  35.6
C/N=C(\CCN(O)S)OC  41.3
CNC(S)(CCN=O)OC  50.3
CNC1(OC)CC[NH+]([O-])S1  53.4

C=C(CO/C=C/C(C)=O)SC  0.0
C=C(CO/C=C/CC=O)SC  10.9
C=C(C[C@@H](C=O)[C@@H]1CO1)SC  13.3
C=C(COC/C=C\C=O)SC  13.4
C=C(CO/C=C/C1CO1)SC  32.7
C=C(COC=C=CCO)SC  36.2